Computed activation energies (gas phase, no zero-point energy; relative to separate molecules)

From C=P.c1ccc(Oc2ccccn2)cc1
  C1=C[C@H]2CP[C@@H]1C=C2Oc1ccccn1   barrier 74 ± 5 kJ/mol  ([4+2] cycloaddition)
  C1=CN2PCC1C=C2Oc1ccccc1   barrier 123 ± 4 kJ/mol  ([4+2] cycloaddition)
  C=PC1CC=CC=C1Oc1ccccn1   barrier 209 ± 4 kJ/mol  (addition)
  CPc1cccnc1Oc1ccccc1   barrier 248 ± 10 kJ/mol  (addition)

* * *

From ClC1CSC2=C(CC2)C1
  C=C1CC(Cl)CSC1=C   barrier 150 ± 3 kJ/mol  (ring opening)
  C=C1CCC1=S.C=CCl   barrier 232 ± 3 kJ/mol  (retro-[4+2] cycloaddition)
  C1=CC2=C(CC2)SC1.Cl   barrier 256 ± 3 kJ/mol  (loss of hydrogen chloride)
  C=CCC1(Cl)CCC1=S   barrier 311 ± 9 kJ/mol
  C=C(Cl)CC1CCC1=S   barrier 342 ± 3 kJ/mol
  CC(Cl)/C=C1/CCC1=S   barrier 346 ± 9 kJ/mol

* * *

From CCO.N#Cc1ccccn1
  CCOC(=N)c1ccccn1   barrier 220 ± 3 kJ/mol  (addition)
  N#CC1=NC(CCO)C=CC1   barrier 295 ± 3 kJ/mol  (addition)
  N#CC1(CCO)C=CCC=N1   barrier 299 ± 3 kJ/mol  (addition)
  CCOC1C=CC=NC1=C=N   barrier 309 ± 4 kJ/mol  (addition)
  N#CC1=NCC=CC1CCO   barrier 322 ± 3 kJ/mol  (addition)
  N#CC1=CC(CCO)C=CN1   barrier 347 ± 3 kJ/mol  (addition)

* * *

From CCC1(O)NCC=C=C1C
  CCC(=O)C(C)=C=CCN   barrier 147 ± 3 kJ/mol
  C=CC#CC.CCC(=N)O   barrier 168 ± 3 kJ/mol  (retro-[4+2] cycloaddition)
  CC#CCCNC(=O)CC   barrier 169 ± 3 kJ/mol
  CCC1=NCC=C=C1C.O   barrier 215 ± 3 kJ/mol  (loss of water)
  CC.CC1=C=CCNC1=O   barrier 393 ± 3 kJ/mol  (loss of ethane)